Computed reactions, easiest found (gas phase, electronic energies; relative to separate molecules; products apart, ions in contact; from a machine-learned potential)

C=C(/C=C\O)N=S
1. C/C(=C\C=O)N=S; activation energy 26.9 ± 2.1 kcal/mol, energy change -4.5 ± 2.1 kcal/mol  ([1,5] hydrogen shift)
2. OC1C=C(N=S)C1; activation energy 54.3 ± 2.1 kcal/mol, energy change +12.0 ± 2.1 kcal/mol  (ring closure (ring of 4))

---

CC1CN=C1N(C#N)N=S
1. CC1CN(S#N)/C1=N/C#N; activation energy 15.5 ± 0.7 kcal/mol, energy change -19.3 ± 0.7 kcal/mol  ([2,3] sigmatropic shift)
2. C=N/C(=C/C)N(C#N)N=S; activation energy 36.1 ± 0.7 kcal/mol, energy change -2.1 ± 0.7 kcal/mol  (ring opening)

---

N/C(=C/CNCS)NS
1. NC1(NS)CCNCS1; activation energy 17.4 ± 0.6 kcal/mol, energy change -15.4 ± 0.7 kcal/mol
2. N/C(=C/C[NH2+]C[S-])NS; activation energy 35.4 ± 0.6 kcal/mol, energy change +16.1 ± 0.6 kcal/mol  ([1,3] hydrogen shift)
3. C=NC/C=C(/N)NS.S; activation energy 44.1 ± 0.6 kcal/mol, energy change +17.9 ± 0.6 kcal/mol  (loss of hydrogen sulfide)
4. NC1(CCNCS)NS1; activation energy 46.2 ± 0.6 kcal/mol, energy change +2.9 ± 0.6 kcal/mol
5. C=CC(N)NS.N=CS; activation energy 57.9 ± 0.7 kcal/mol, energy change +19.2 ± 0.6 kcal/mol

---

CNC1CCP1
1. C/N=C/CCP; activation energy 38.5 ± 0.4 kcal/mol, energy change -3.0 ± 0.4 kcal/mol
2. C=C.CNC=P; activation energy 61.5 ± 2.0 kcal/mol, energy change +19.7 ± 0.4 kcal/mol  (retro-[2+2] cycloaddition)
3. CCP/C=N/C; activation energy 92.3 ± 0.4 kcal/mol, energy change -4.7 ± 0.4 kcal/mol
4. CCP/C=N\C; activation energy 92.7 ± 0.4 kcal/mol, energy change -2.9 ± 0.4 kcal/mol

---

C=C[C@](C)(F)C#CN[C@H](C)N
1. C=CC(C)(F)C=C=N.CC=N; activation energy 35.2 ± 0.8 kcal/mol, energy change +3.9 ± 0.8 kcal/mol
2. C[C@H](N)N=C=C1[C@@H](C)[C@]1(C)F; activation energy 47.5 ± 0.8 kcal/mol, energy change +1.6 ± 0.8 kcal/mol
3. C=CC(C)(F)C#C/N=C/C.N; activation energy 47.7 ± 0.8 kcal/mol, energy change +12.9 ± 0.8 kcal/mol  (loss of ammonia)
4. C=CC(C)(F)C#CN.CC=N; activation energy 56.5 ± 0.8 kcal/mol, energy change +17.6 ± 0.8 kcal/mol
5. C=CC(C)(F)C=C1NC(C)N1; activation energy 89.0 ± 0.8 kcal/mol, energy change -12.9 ± 0.8 kcal/mol

---

CSN=C=C=C(C)C
1. C=S.CC(C)=CC#N; activation energy 22.1 ± 0.6 kcal/mol, energy change -20.0 ± 0.6 kcal/mol
2. CSC(C#N)=C(C)C; activation energy 36.1 ± 2.1 kcal/mol, energy change -46.2 ± 0.6 kcal/mol  ([1,3] shift of a group)
3. C=S.CC(C)=C=C=N; activation energy 61.0 ± 0.6 kcal/mol, energy change +20.5 ± 0.6 kcal/mol

---

CC(C)C(F)=S.Cc1cnc[nH]1
1. CC(C)[C@]1(F)S[C@]2(C)C=N[C@H]1N2; activation energy 12.8 ± 0.9 kcal/mol, energy change -4.5 ± 0.8 kcal/mol  ([4+2] cycloaddition)
2. CC(C)=C(F)[S-].Cc1c[nH]c[nH+]1; activation energy 20.6 ± 0.8 kcal/mol, energy change +17.5 ± 0.8 kcal/mol  (hydrogen transfer between molecules)
3. C=C1NC=N[C@H]1[C@](F)(S)C(C)C; activation energy 28.2 ± 0.8 kcal/mol, energy change +0.8 ± 0.8 kcal/mol  (addition)
4. C=C1NC=N[C@H]1[C@@](F)(S)C(C)C; activation energy 29.7 ± 0.9 kcal/mol, energy change +3.2 ± 0.8 kcal/mol  (addition)
5. CC(C)=C(F)SC1(C)CN=CN1; activation energy 34.7 ± 0.9 kcal/mol, energy change +4.8 ± 0.8 kcal/mol  (addition)

---

CC(S)OCCl.NC(=S)CBr
1. C[C@H](OCCl)S[C@](N)(S)CBr; activation energy 33.1 ± 0.8 kcal/mol, energy change +2.3 ± 0.8 kcal/mol  (addition)
2. C[C@H](OCCl)S[C@]([NH3+])([S-])CBr; activation energy 34.4 ± 0.8 kcal/mol, energy change +12.6 ± 0.8 kcal/mol  (addition)
3. C[C@H](S)O[C@H](Cl)[C@@](N)(S)CBr; activation energy 70.5 ± 0.8 kcal/mol, energy change -4.7 ± 0.8 kcal/mol  (addition)